Lowest calculated barriers found (electronic energies, gas phase; relative to separate molecules; products apart, ions in contact; closed-shell steps only)

reaction, reaction energy, barrier (eV)
NS/C(F)=C1\CCCCO1 -> C=CCCC(=O)C(F)SN | 0.03 ± 0.03 | 2.62 ± 0.03
O[C@H]1CN[C@@H]2CC=N[C@H]12 -> C=CN1[C@@H]2[C@@H](O)CN[C@@H]21 | 1.55 ± 0.03 | 2.83 ± 0.03
O[C@H]1CN[C@@H]2CC=N[C@H]12 -> O[C@H]1CN[C@@H]2C[C]N[C@H]12 | 1.45 ± 0.03 | 3.52 ± 0.03
O[C@H]1CN[C@@H]2CC=N[C@H]12 -> O=CCNC1CC=NC1 | 0.56 ± 0.03 | 3.83 ± 0.03
O[C@H]1CN[C@@H]2CC=N[C@H]12 -> C/C=N\[C@H]1C=NC[C@@H]1O | 0.72 ± 0.03 | 4.33 ± 0.03
O[C@H]1CN[C@@H]2CC=N[C@H]12 -> OC1C/N=C\C/C=N\C1 | 0.88 ± 0.03 | 4.58 ± 0.03
O[C@H]1CN[C@@H]2CC=N[C@H]12 -> C=N[C@@H]1CC=N[C@@H]1CO | 0.72 ± 0.03 | 4.77 ± 0.03
O[C@H]1CN[C@@H]2CC=N[C@H]12 -> O[C@H]1CN2[C@H]3C[C@@H]2[C@@H]1N3 | 1.13 ± 0.03 | 4.77 ± 0.03
OC1=C[C@H]2O[C@H](S)[C@@H]1CS2 -> OC1=C[C@@H](O)SC[C@H]1C=S | 0.21 ± 0.03 | 1.62 ± 0.03
OC1=C[C@H]2O[C@H](S)[C@@H]1CS2 -> OC1=CC(OC=S)SCC1 | 0.23 ± 0.03 | 3.52 ± 0.03
OC1=C[C@H]2O[C@H](S)[C@@H]1CS2 -> O=C=C[C@H]1O[C@H](S)CCS1 | 0.31 ± 0.03 | 3.82 ± 0.03
C=CC/C=[N+](/C)COC -> C=CCC1C[N+]1=C.CO | 1.33 ± 0.03 | 3.70 ± 0.03
O=CCC(=O)CC=O -> C=CO.O=C=CC=O | 1.23 ± 0.01 | 1.99 ± 0.02
O=CCC(=O)CC=O -> O=C1C[C@@H]2O[C@H](C1)O2 | 0.39 ± 0.02 | 2.01 ± 0.01
O=CCC(=O)CC=O -> O=C/C=C(/O)CC=O | 0.08 ± 0.01 | 2.59 ± 0.01
O=CCC(=O)CC=O -> O=C/C=C(\O)CC=O | -0.18 ± 0.01 | 2.64 ± 0.02
O=CCC(=O)CC=O -> O=CCC(=O)/C=C/O | 0.15 ± 0.01 | 2.69 ± 0.02
O=C/C(C(=O)O)=C(\F)OCO -> C=O.O=CC(C(=O)F)=C(O)O | -0.14 ± 0.03 | 0.59 ± 0.03
O=C/C(C(=O)O)=C(\F)OCO -> O=C/C(C(=O)F)=C(\O)OCO | 0.07 ± 0.03 | 1.44 ± 0.04
O=C/C(C(=O)O)=C(\F)OCO -> O=C(O)/C(=C/O)[C@]1(F)O[C@@H]1O | 0.12 ± 0.03 | 2.50 ± 0.03
Cc1cncp1Cl.c1ccsosc1 -> C[C@]12C=N[C@H]([C@@H]3C=CSOS[C@@H]31)P2Cl | -1.11 ± 0.04 | 0.63 ± 0.04
Cc1cncp1Cl.c1ccsosc1 -> C=C1[C@H]([C@@H]2C=CSOSC2)N=CP1Cl | -0.65 ± 0.04 | 1.52 ± 0.04
Cc1cncp1Cl.c1ccsosc1 -> C=C1[C@H]([C@H]2C=CSOSC2)N=CP1Cl | -0.70 ± 0.04 | 1.61 ± 0.04
Cc1cncp1Cl.c1ccsosc1 -> C[C@H]1C=N[C@H](c2ccsosc2)P1Cl | -1.15 ± 0.04 | 2.51 ± 0.10
CCCC(C)(C)CN -> C=C.CC(C)(C)CN | 1.06 ± 0.02 | 4.08 ± 0.09
CCCC(C)(C)CN -> C=N.CCCC(C)C | 0.98 ± 0.02 | 4.48 ± 0.02